Calculated barriers (gas phase, no zero-point energy; relative to separate molecules; from a machine-learned potential, ±2 kJ/mol)

# CO.O=C(F)CCF
1. COC(=O)CCF.F; activation energy 140 kJ/mol
2. COC(O)(F)CCF; activation energy 143 kJ/mol  (addition)